Calculated reactions (electronic energies, gas phase; relative to separate molecules; closed-shell steps only)

# CCC(=N)N[SiH2]C

| product | barrier (kcal/mol) | kind |
|---|---|---|
| CC/C(N)=N\[SiH2]C | 46.4 ± 0.5 | [1,3] hydrogen shift |
| C/C=C(\N)N[SiH2]C | 82.1 ± 0.5 |  |
| C/C=C(/N)N[SiH2]C | 82.6 ± 0.5 | [1,3] hydrogen shift |
| CC.C[SiH2]N=C=N | 96.2 ± 0.5 | loss of ethane |

---

# FCCN1C=NC1

| product | barrier (kcal/mol) | kind |
|---|---|---|
| C=N/C=N/CCF | 25.6 ± 0.5 | ring opening |
| C=N/C=N\CCF | 41.3 ± 0.5 | ring opening |
| C#N.C=NCCF | 49.9 ± 2.1 | retro-[2+2] cycloaddition |
| C1=NCN1.C=CF | 63.8 ± 0.5 |  |
| C=CN1C=NC1.F | 65.4 ± 0.5 | loss of hydrogen fluoride |

---

# CCO[C@@H](O)[C@](C)(C#N)SN

| product | barrier (kcal/mol) | kind |
|---|---|---|
| CC(C#N)(C=O)SN.CCO | 49.2 ± 0.8 | loss of ethanol |

---

# C/C(=C\Br)NO.[SiH3]/C=C1\CN1

| product | barrier (kcal/mol) | kind |
|---|---|---|
| C/C(=N/O)[C@@H](Br)[C@]1(C[SiH3])CN1 | 27.6 ± 0.8 | addition |
| CC(CBr)(NO)N1C/C1=C\[SiH3] | 35.0 ± 0.8 | addition |
| C/C(=C\Br)N(O)C1(C[SiH3])CN1 | 40.1 ± 0.8 | addition |

---

# CN1C/C1=C\Br.CO[SiH2]CCl

| product | barrier (kcal/mol) | kind |
|---|---|---|
| CO[Si@@H](CCl)[C@@H](Br)[C@@H]1CN1C | 42.1 ± 0.8 | addition |

---

# CN1OC1=C=N.ClC12[CH-][S+]1O2

| product | barrier (kcal/mol) | kind |
|---|---|---|
| CN1O[C@@]1(C#N)[C@@]1(Cl)CSO1 | 12.5 ± 0.8 |  |

---

# ClC1=CC12CS2.FCCN=S

| product | barrier (kcal/mol) | kind |
|---|---|---|
| FCCN1SSCC2=CC21Cl | -2.7 ± 0.8 |  |
| FCCN1SSCC2=C(Cl)C21 | -2.5 ± 0.8 |  |

---

# CC1(OC=O)CCN1

| product | barrier (kcal/mol) | kind |
|---|---|---|
| CC1=NCC1.O=CO | 17.8 ± 0.6 | loss of formic acid |
| CC(=O)CCNC=O | 37.4 ± 0.6 |  |
| C[C@@]12CCN1[C@@H](O)O2 | 59.8 ± 0.6 |  |
| CC(=O)NCCC=O | 68.1 ± 0.6 |  |

---

# CCN(CS)OCN

| product | barrier (kcal/mol) | kind |
|---|---|---|
| CC[NH+](C[S-])OCN | 32.9 ± 0.6 | [1,3] hydrogen shift |
| C=N.CCN(O)CS | 54.7 ± 0.6 |  |

---

# CC/C(C=N)=C(\C=O)CC

| product | barrier (kcal/mol) | kind |
|---|---|---|
| C/C=C(C=O)\C(=C/N)CC | 34.4 ± 0.7 | [1,5] hydrogen shift |
| CCC(=C=O)/C(=C\N)CC | 69.8 ± 0.7 | [1,5] hydrogen shift |
| C=C(C=O)/C(=C\NC)CC | 74.8 ± 0.7 | [1,5] shift of a group |
| CCC(=C=N)/C(=C/O)CC | 100.5 ± 0.7 | [1,5] hydrogen shift |

---

# C=C1N[SiH2]1.NC1=CNS1

| product | barrier (kcal/mol) | kind |
|---|---|---|
| C[C@@]1([C@@H]2NSC2=N)N[SiH2]1 | 19.9 ± 0.8 | addition |
| NC1(CC2=N[SiH2]2)CNS1 | 29.1 ± 0.6 | addition |
| N[C@@H]1SN[C@H]1CC1=N[SiH2]1 | 31.1 ± 0.6 | addition |
| N[C@@]1(C[C@H]2N[SiH2]2)C=NS1 | 31.9 ± 0.6 | addition |

---

# CC(C)CC(=S)N(C)[SiH3]

| product | barrier (kcal/mol) | kind |
|---|---|---|
| C=C(S)N(C)[SiH3].C=CC | 62.3 ± 0.6 | loss of propene |
| CC(C)/C=C(\S)N(C)[SiH3] | 66.5 ± 0.6 | [1,3] hydrogen shift |
| CC(C)CC1S[SiH2]N1C | 73.0 ± 0.7 |  |
| CC(C)/C=C(/S)N(C)[SiH3] | 76.0 ± 0.6 | [1,3] hydrogen shift |
| CC(C)CC=S.CN=[SiH2] | 77.9 ± 0.7 |  |
| CC(C)CC1=NCS1.[SiH4] | 80.6 ± 0.6 |  |
| C=N[SiH3].CC(C)CC=S | 86.3 ± 0.6 |  |